Loss of acetaldehyde, calculated reaction energy and barrier (electronic energies, gas phase; products apart; closed-shell steps only; from a machine-learned potential)

reaction energy, barrier in eV
C=NC(=O)[C@@H](C)S[C@@H](C)O | C=NC(=O)C(C)S.CC=O | 0.70 ± 0.03 | 2.24 ± 0.03
C=C(N)[C@@H](N[C@@H](C)O)[C@@H](N)S | C=C(N)[C@@H](N)[C@@H](N)S.CC=O | 0.50 ± 0.03 | 2.33 ± 0.03
C#CSC(C)O | C=C=S.CC=O | 0.01 ± 0.02 | 1.20 ± 0.02
C[C@@H](N)[C@](C)(S)CC=O | CC(=S)C(C)N.CC=O | 0.77 ± 0.03 | 3.54 ± 0.03
CCO[C@@H](CC)[C@H](C)CC | CC=O.CCCC(C)CC | 0.24 ± 0.02 | 3.90 ± 0.09